Calculated reactions, lowest barriers found (electronic energies, gas phase; reactants and products apart; closed-shell steps only; machine-learned potential)

From C#CCPOC.N=NC1CCO1
  C=C(CPOC)N/N=C1/CCO1   Ea = 137 ± 4 kJ/mol, ΔE = -214 ± 4 kJ/mol  (addition)
  COPC/C=C/N/N=C1/CCO1   Ea = 139 ± 4 kJ/mol, ΔE = -203 ± 4 kJ/mol  (addition)

---

From C=C(Cl)C(C)F
  C=CC(=C)Cl.F   Ea = 258 ± 2 kJ/mol, ΔE = 51 ± 2 kJ/mol  (loss of hydrogen fluoride)
  C=C(F)C(C)Cl   Ea = 311 ± 2 kJ/mol, ΔE = 1 ± 2 kJ/mol
  C[C@H]1C[C@@]1(F)Cl   Ea = 312 ± 2 kJ/mol, ΔE = 46 ± 2 kJ/mol
  C#CC(C)F.Cl   Ea = 318 ± 2 kJ/mol, ΔE = 140 ± 2 kJ/mol  (loss of hydrogen chloride)
  C=C=C(C)F.Cl   Ea = 334 ± 2 kJ/mol, ΔE = 137 ± 2 kJ/mol  (loss of hydrogen chloride)
  C=CCl.C=CF   Ea = 494 ± 2 kJ/mol, ΔE = 124 ± 2 kJ/mol

---

From N[C@]1(S)CC=N[C@H](C(=O)F)C1
  [NH3+][C@]1([S-])CC=N[C@H](C(=O)F)C1   Ea = 131 ± 3 kJ/mol, ΔE = 88 ± 3 kJ/mol  ([1,3] hydrogen shift)
  C/C=N\C(CC(N)=S)C(=O)F   Ea = 316 ± 3 kJ/mol, ΔE = 0 ± 3 kJ/mol

---

From COC(=O)[C@@H]1C=C[C@@H](CCO)C=C1
  COC=O.OCCc1ccccc1   Ea = 218 ± 2 kJ/mol, ΔE = -45 ± 2 kJ/mol
  CO[C@]1(O)[C@H]2C=C(CCO)C=C[C@H]21   Ea = 221 ± 3 kJ/mol, ΔE = 110 ± 2 kJ/mol
  CO.O=C=C1C=CC(CCO)C=C1   Ea = 309 ± 2 kJ/mol, ΔE = 145 ± 2 kJ/mol  (loss of methanol)
  C=O.COC(=O)[C@@H]1C=C[C@@H](C)C=C1   Ea = 390 ± 2 kJ/mol, ΔE = 74 ± 2 kJ/mol  (loss of formaldehyde)

---

From CC1NCC=C1S
  CC1NCCC1=S   Ea = 216 ± 2 kJ/mol, ΔE = -17 ± 2 kJ/mol
  C[C@H]1NC[C@H]2S[C@@H]12   Ea = 226 ± 9 kJ/mol, ΔE = 9 ± 2 kJ/mol
  C=C/C(S)=C\CN   Ea = 278 ± 2 kJ/mol, ΔE = 52 ± 2 kJ/mol
  CC1(S)C=CCN1   Ea = 291 ± 2 kJ/mol, ΔE = -7 ± 2 kJ/mol
  C/C=N/C/C=C/S   Ea = 317 ± 2 kJ/mol, ΔE = 50 ± 2 kJ/mol
  C/C=N\C/C=C/S   Ea = 322 ± 2 kJ/mol, ΔE = 63 ± 2 kJ/mol
  C.Sc1cc[nH]c1   Ea = 329 ± 2 kJ/mol, ΔE = -17 ± 2 kJ/mol  (loss of methane)

---

From COCC1C=CCC=C1
  COCC1=C[C@H]2C[C@H]2C1   Ea = 271 ± 2 kJ/mol, ΔE = 43 ± 2 kJ/mol
  CO[C@H]1[C@H]2CC=C[C@@H]1C2   Ea = 317 ± 2 kJ/mol, ΔE = 26 ± 2 kJ/mol
  C1=C[C@H]2COC[C@H]2CC1   Ea = 393 ± 2 kJ/mol, ΔE = -69 ± 2 kJ/mol